Isomers by computed energy, eV (gas phase, no zero-point energy; best shapes found; ±0.02 eV)

COC(C)(Cl)/C=C(/C)S < CO[C@H](C(C)=S)[C@H](C)Cl < CO[C@@H]1[C@](C)(S)[C@@]1(C)Cl
0.00, 0.05, 0.57

NCC(=O)COC(=S)Cl < C=C(CNC(=O)Cl)OS < C=C(CN)OSC(=O)Cl < C=C1COC(N)(Cl)SO1
0.00, 0.04, 0.30, 0.72

C=C1COC1(C)F < C=C1OCC1(C)F < C=C1CC1(F)CO < CC1=CC1(F)CO < C[C@@]12C[C@]1(F)CO2
0.00, 0.11, 0.84, 0.90, 0.94

CC(=O)CC(=N)C=O < C=C(C=O)/N=C(/C)O < C=C(C=O)/N=C(\C)O < CC1(O)CC(C=O)=N1
0.00, 0.01, 0.02, 0.79